Computed reactions, easiest found (gas phase, no zero-point energy; machine-learned potential, ±0.6 kcal/mol)

**CC[C@@]1(Br)[C@H](C)[Si@H]1S**

| product | barrier (kcal/mol) | reaction energy (kcal/mol) | kind |
|---|---|---|---|
| C/C=C(/CC)[SiH](S)Br | 35.3 | -46.2 |  |
| CC[C@@H](Br)[C@H](C)[SiH]=S | 37.1 | -19.2 |  |
| CCC1(CC)[Br+][SiH]1[S-] | 37.1 | -17.6 |  |
| C=CC(Br)(CC)[SiH2]S | 39.3 | -10.4 |  |
| CC[C@]1(Br)CC[Si@H]1S | 74.9 | -18.4 |  |